Easiest computed reactions found for NCC1CO1, by partner (gas phase, electronic energies; reactants and products apart; closed-shell steps only; machine-learned potential, ±2 kJ/mol)

| partner | products | barrier (kJ/mol) | reaction energy (kJ/mol) |
|---|---|---|---|
| hydroxyborane | BOCC(O)CN | 109 | -107 |
| phosphaethene | CPNCC1CO1 | 117 | -136 |
| hydrogen chloride | NCC(Cl)CO | 117 | -134 |
| hydroxylamine | NCC(O)C[NH2+][O-] | 177 | -89 |
| N,N-dimethylvinylamine | C[C@@H](NC[C@@H]1CO1)N(C)C | 212 | -69 |
| silane | C=CCN.O[SiH3] | 218 | -202 |
| pyrrole | NCC(O)Cn1cccc1 | 222 | -144 |